Lowest calculated barriers found (gas phase, electronic energies; reactants and products apart; closed-shell steps only; from a machine-learned potential, ±3 kJ/mol)

CC1CN=COCN1
  CC1CN(C=O)CN1   reaction energy -68 kJ/mol   barrier 144 kJ/mol
  C=NC(C)CNC=O   reaction energy -38 kJ/mol   barrier 144 kJ/mol
  C=NCC(C)NC=O   reaction energy -37 kJ/mol   barrier 341 kJ/mol
  C=CNCOCN=C   reaction energy 109 kJ/mol   barrier 348 kJ/mol
  C/C=N/CO/C=N\C   reaction energy 53 kJ/mol   barrier 439 kJ/mol
CN(P)CCO.O/C=N/[SiH3]
  CN(P)CCO[SiH2]/N=C/O.[H][H]   reaction energy -95 kJ/mol   barrier 136 kJ/mol
  CN(CCO)P[SiH2]/N=C/O.[H][H]   reaction energy 10 kJ/mol   barrier 158 kJ/mol
  CN(CCO)PN([SiH3])CO   reaction energy -101 kJ/mol   barrier 205 kJ/mol
  C=N[SiH3].CN(CCO)PO   reaction energy -36 kJ/mol   barrier 243 kJ/mol
C[C@@]1(O)CCC[C@@H]1P
  CC(O)CCCC=P   reaction energy 75 kJ/mol   barrier 326 kJ/mol
  CC(=O)CCCCP   reaction energy 16 kJ/mol   barrier 328 kJ/mol
  CCCC(P)C(C)=O   reaction energy 11 kJ/mol   barrier 341 kJ/mol
  C[C@@H]1[C@H](O)CC[C@@H]1P   reaction energy 27 kJ/mol   barrier 389 kJ/mol
  C=C(O)C(P)CCC   reaction energy 63 kJ/mol   barrier 444 kJ/mol
N[C@@](P)(S)[C@]1(Cl)C=CC[SiH2]1
  [NH3+][C@@](P)([S-])[C@]1(Cl)C=CC[SiH2]1   reaction energy 63 kJ/mol   barrier 139 kJ/mol
  Cl.NC(P)(S)C1=CC=C[SiH2]1   reaction energy 77 kJ/mol   barrier 143 kJ/mol
  ClC1=CCC[SiH2]1.NC(P)=S   reaction energy 35 kJ/mol   barrier 179 kJ/mol
  N=C(P)C1(Cl)C=CC[SiH2]1.S   reaction energy 68 kJ/mol   barrier 189 kJ/mol
  ClC1=CCC[SiH2]1.NC(=P)S   reaction energy 66 kJ/mol   barrier 207 kJ/mol